Calculated reaction energies (gas phase, electronic energies; ±3 kJ/mol)

C/C(C(C(CCl)[SiH2:3]C)=[CH2:1])=[N:2]\C>>CC1=C([CH3:1])[C@H](CCl)[Si@@H:3](C)[N:2]1C
broken Si3–H4; formed C1–H4, N2–Si3
ΔE = -134 kJ/mol